Computed reactant, transition state and product (gas phase, no zero-point energy; ±0.5 kcal/mol)

C/C(N)=C(\F)C[SiH3] → C=C=C(C)N.F[SiH3]

Reactant (Å):
C -1.906 -1.552 -0.485
C -0.655 -1.007 0.122
N -0.410 -1.439 1.444
C 0.126 -0.119 -0.497
F -0.231 0.293 -1.750
C 1.340 0.580 -0.007
Si 1.179 2.457 -0.094
H -2.756 -1.330 0.162
H -1.841 -2.638 -0.584
H -2.086 -1.126 -1.466
H 0.551 -1.341 1.731
H -0.696 -2.397 1.575
H 2.219 0.280 -0.587
H 1.535 0.316 1.033
H 2.289 3.060 0.672
H -0.105 2.871 0.503
H 1.252 2.932 -1.485

Transition state (Å), 44 kcal/mol above it:
C -1.750 -1.335 -0.582
C -0.509 -1.163 0.228
N -0.308 -2.150 1.212
C 0.372 -0.181 0.159
F -0.274 0.959 -1.190
C 1.395 0.636 0.581
Si 0.735 2.298 -0.519
H -2.618 -1.204 0.064
H -1.784 -2.350 -0.982
H -1.793 -0.625 -1.396
H 0.583 -2.082 1.681
H -0.447 -3.082 0.852
H 2.396 0.428 0.216
H 1.346 1.021 1.595
H 1.923 2.994 0.080
H -0.387 2.922 0.204
H 0.923 2.750 -1.915

Product (Å), at -7 kcal/mol:
C -1.451 -1.306 -0.245
C -0.355 -1.393 0.773
N -0.476 -2.479 1.669
C 0.597 -0.495 0.868
F -0.261 1.360 -2.167
C 1.517 0.429 1.007
Si 0.360 2.688 -1.545
H -2.417 -1.254 0.258
H -1.452 -2.199 -0.875
H -1.324 -0.439 -0.883
H 0.359 -2.629 2.215
H -0.735 -3.331 1.195
H 2.454 0.381 0.464
H 1.376 1.270 1.675
H 1.804 2.495 -1.367
H -0.299 2.959 -0.260
H 0.103 3.782 -2.494

Bond lengths, start to saddle to product (Å; atoms in order): C4–F5 1.37, 1.88, 3.66; C6–Si7 1.89, 2.10, 3.60; F5–Si7 3.07, 1.81, 1.59